Loss of hydrogen chloride: 12 computed examples (gas phase, electronic energies; products apart, ions in contact; closed-shell steps only; from a machine-learned potential)

(reaction energy, barrier; kJ/mol)
[O+]#CCCCl>>C=CC#[O+].Cl  48 ± 2  194 ± 1
COC(Cl)C(C)=C(C)C>>C=C(C)/C(C)=C/OC.Cl  66 ± 3  126 ± 3
C/C(Cl)=C\OS>>C=C=COS.Cl  140 ± 2  324 ± 2
C=CC1(Cl)CCC1=C>>C=CC1=CCC1=C.Cl  71 ± 2  205 ± 3
C=C(C)PC(F)Cl>>C=C(C)/P=C\F.Cl  70 ± 2  221 ± 2
N=C=NCCl>>C=NC#N.Cl  58 ± 2  191 ± 2
CC(C)C[C@H](Cl)[C@H](C)Cl>>C/C(Cl)=C\CC(C)C.Cl  76 ± 3  252 ± 3
O=CN/C(O)=C(/O)Cl>>Cl.O=C=C(O)NC=O  147 ± 2  236 ± 2
C[C@H]1/C(=C(\F)C#CCl)[C@@H]1Cl>>CC1=CC/1=C(/F)C#CCl.Cl  126 ± 3  294 ± 9
CON1C[C@](O)(Cl)C[C@H]1Cl>>CON1CC(O)=CC1Cl.Cl  75 ± 3  185 ± 3
CCC(Cl)C/C=N\N>>CC/C=C/C=N\N.Cl  69 ± 2  235 ± 2
CN[C@H](C)[C@](N)(O)Cl>>CNC(C)C(=N)O.Cl  37 ± 2  72 ± 2